[R]C=O with hydrogen cyanide (addition): computed barriers for 5 substituents R (electronic energies, gas phase; relative to separate molecules; closed-shell steps only; lowest routes found; machine-learned potential, ±0.5 kcal/mol)

R = chloromethyl: C#N.O=CCCl → C=NC(=O)CCl

| R | barrier relative to R = H (kcal/mol) | reaction energy (kcal/mol) |
|---|---|---|
| H | 0 | -14 |
| formyl | 0 | -12 |
| methyl | 4 | -13 |
| trifluoromethyl | 5 | -12 |
| chloromethyl | 6 | -12 |
(R = H: 61 kcal/mol)